Computed reactions, easiest found (electronic energies, gas phase; relative to separate molecules; products apart, ions in contact; closed-shell steps only)

Start: CS(=O)(=O)OCC(=O)OCCO
- CS(=O)(=O)OCC1(O)OCCO1: barrier 196 ± 4 kJ/mol, ΔE = +20 ± 4 kJ/mol
- C=CO.CS(=O)(=O)OCC(=O)O: barrier 241 ± 4 kJ/mol, ΔE = +59 ± 4 kJ/mol
- CS1(=O)(O)OC1C(=O)OCCO: barrier 292 ± 4 kJ/mol, ΔE = +269 ± 4 kJ/mol
- C=COC(=O)COS(C)(=O)=O.O: barrier 304 ± 4 kJ/mol, ΔE = +75 ± 4 kJ/mol  (loss of water)
- C=S(=O)(O)OCC(=O)OCCO: barrier 306 ± 4 kJ/mol, ΔE = +214 ± 4 kJ/mol  ([1,3] hydrogen shift)
- COS(C)(=O)=O.O=C1OCCO1: barrier 373 ± 4 kJ/mol, ΔE = +21 ± 4 kJ/mol
- C=O.COC(=O)COS(C)(=O)=O: barrier 423 ± 4 kJ/mol, ΔE = +85 ± 4 kJ/mol  (loss of formaldehyde)

---

Start: Br.CC(=O)OCS(C)=O
- CC(=O)OC[S+](C)O.[Br-]: barrier -11 ± 3 kJ/mol, ΔE = -22 ± 3 kJ/mol  (hydrogen transfer between molecules)
- CS(=O)COC(C)(O)Br: barrier 86 ± 3 kJ/mol, ΔE = +16 ± 3 kJ/mol  (addition)
- CSCOC(C)=O.OBr: barrier 138 ± 3 kJ/mol, ΔE = +63 ± 3 kJ/mol

---

Start: CC(=O)O.COC(=O)CCCl
- COC(O)(CCCl)OC(C)=O: barrier 64 ± 3 kJ/mol, ΔE = +21 ± 3 kJ/mol  (addition)
- CC(=O)OC(=O)CCCl.CO: barrier 176 ± 3 kJ/mol, ΔE = +70 ± 3 kJ/mol
- CC(O)(O)COC(=O)CCCl: barrier 356 ± 3 kJ/mol, ΔE = -2 ± 3 kJ/mol  (addition)
- CCCl.COC(=O)OC(C)=O: barrier 358 ± 3 kJ/mol, ΔE = +43 ± 3 kJ/mol

---

Start: CC(=O)NCC(=O)OCc1cccs1
- CC1=NCC(O)(OCc2cccs2)O1: barrier 206 ± 4 kJ/mol, ΔE = +83 ± 4 kJ/mol
- C=C(O)NCC(=O)OCc1cccs1: barrier 288 ± 4 kJ/mol, ΔE = +107 ± 4 kJ/mol  ([1,3] hydrogen shift)
- C=C=O.NCC(=O)OCc1cccs1: barrier 321 ± 4 kJ/mol, ΔE = +175 ± 4 kJ/mol  (loss of ketene)
- CC(=O)NC=C=O.OCc1cccs1: barrier 328 ± 4 kJ/mol, ΔE = +189 ± 4 kJ/mol

---

Start: O=Cc1ccc(ON=O)o1
- O=C=C/C=C\C(=O)ON=O: barrier 293 ± 3 kJ/mol, ΔE = -4 ± 3 kJ/mol
- O=C=C1C=CC(ON=O)O1: barrier 329 ± 3 kJ/mol, ΔE = +106 ± 3 kJ/mol  ([1,5] hydrogen shift)

---

Start: COC(=O)CCc1ccccc1.P
- COC(O)(P)CCc1ccccc1: barrier 256 ± 4 kJ/mol, ΔE = +35 ± 4 kJ/mol  (addition)
- CO.O=C(P)CCc1ccccc1: barrier 256 ± 4 kJ/mol, ΔE = +64 ± 4 kJ/mol
- COC(CCc1ccccc1)OP: barrier 283 ± 4 kJ/mol, ΔE = 0 ± 4 kJ/mol  (addition)
- COP.O=CCCc1ccccc1: barrier 309 ± 4 kJ/mol, ΔE = +51 ± 4 kJ/mol

---

Start: Br.CCOC(C)=O
- CCOC(C)(O)Br: barrier 65 ± 2 kJ/mol, ΔE = +16 ± 2 kJ/mol  (addition)
- CC(=O)O.CCBr: barrier 146 ± 2 kJ/mol, ΔE = -23 ± 2 kJ/mol
- C.CCOC(=O)Br: barrier 282 ± 2 kJ/mol, ΔE = +20 ± 2 kJ/mol

---

Start: CC1=C(ON)BC(=O)N1C
- CC1=C2O[NH2+][BH-]2C(=O)N1C: barrier 77 ± 3 kJ/mol, ΔE = +66 ± 3 kJ/mol  (ring closure (ring of 4))
- CC1=C([NH2+][O-])BC(=O)N1C: barrier 297 ± 9 kJ/mol, ΔE = +60 ± 3 kJ/mol  ([1,2] shift of a group)

---

Start: CCN1CCC=C(Br)C1=O
- CC[NH+]1CC=CC(Br)=C1[O-]: barrier 246 ± 3 kJ/mol, ΔE = +135 ± 3 kJ/mol  (hydrogen shift)
- C=C.OC1=NCCC=C1Br: barrier 263 ± 3 kJ/mol, ΔE = +145 ± 3 kJ/mol  (loss of ethylene)
- CC[N+]1=CCCC(Br)=C1[O-]: barrier 268 ± 3 kJ/mol, ΔE = +136 ± 3 kJ/mol  (hydrogen shift)
- C/C=[N+]1/CCCC(Br)=C1[O-]: barrier 271 ± 3 kJ/mol, ΔE = +142 ± 3 kJ/mol  ([1,5] hydrogen shift)
- CC/N=C/C/C=C(/Br)C=O: barrier 388 ± 3 kJ/mol, ΔE = +136 ± 3 kJ/mol
- C=C/C=C(Br)\C(O)=N\CC: barrier 415 ± 3 kJ/mol, ΔE = +129 ± 3 kJ/mol

---

Start: CC(=O)OC[N+](=O)[O-].F
- CC(O)(OCF)ON=O: barrier 263 ± 3 kJ/mol, ΔE = +15 ± 3 kJ/mol

---

Start: C=CO.COC(=O)CC(=O)OC
- C=C(O)C(=O)CC(=O)OC.CO: barrier 319 ± 2 kJ/mol, ΔE = +23 ± 2 kJ/mol

---

Start: COc1ccco1
- CC1C=COC1=O: barrier 215 ± 8 kJ/mol, ΔE = -90 ± 1 kJ/mol  ([1,3] shift of a group)
- C=C=CC(=O)OC: barrier 304 ± 1 kJ/mol, ΔE = +33 ± 1 kJ/mol
- CO/C=C\C=C=O: barrier 327 ± 1 kJ/mol, ΔE = +69 ± 1 kJ/mol
- C1=CC2(CO2)OC1: barrier 356 ± 1 kJ/mol, ΔE = +77 ± 1 kJ/mol
- C#C/C=C(\O)OC: barrier 372 ± 1 kJ/mol, ΔE = +118 ± 1 kJ/mol